COc1ccc(CN=C=N)cc1 with 5 partners: lowest computed barriers found (gas phase, electronic energies; relative to separate molecules; ±1 kcal/mol)

| partner | products | barrier (kcal/mol) | reaction energy (kcal/mol) |
|---|---|---|---|
| hydrogen chloride | COc1ccc(CNC(=N)Cl)cc1 | 14.1 | -19.6 |
| phosphaethene | COc1ccc(CN(C#N)PC)cc1 | 15.1 | -38.6 |
| hydrogen bromide | COC1(Br)C=CC(CN=C=N)=CC1 | 30.2 | 11.4 |
| pyrrole | COc1ccc(CN(C#N)C2CC=CN2)cc1 | 33.7 | -2.5 |
| borane | C/[O+]=C1/CC=C(CN=C=N)[C@@H]2[BH2-][C@H]12 | 37.7 | -7.6 |